Isomers, calculated energies in kcal/mol (gas phase, no zero-point energy; best shapes found; from a machine-learned potential)

| isomer | energy |
|---|---|
| C[C@@H](N)[C@](C)(O)C#N | 0.0 |
| CC(=O)C(=N)CCN | 5.2 ± 0.6 |
| C/C(O)=C(\N)CC=N | 15.4 ± 0.6 |
| C[C@@]1(O)C(=N)C[C@H]1N | 19.8 ± 0.6 |

| isomer | energy |
|---|---|
| CC1CC=[N+](P[S-])C1 | 0.0 |
| C[C@@H]1C[C@@H]2PSN2C1 | 17.8 ± 0.6 |
| CC1CC2[P-]S[NH+]2C1 | 46.5 ± 0.6 |

| isomer | energy |
|---|---|
| C[Si@@H]1O[C@@H]2O[C@@H]2N1S | 0.0 |
| C[SiH]1OC2OC2[NH+]1[S-] | 17.2 ± 2.1 |
| C[SiH2]OS/N=C\C=O | 21.5 ± 2.1 |
| C[SiH2]/[N+]([S-])=C\OC=O | 28.1 ± 2.1 |
| C[SiH2]OC(C=O)N=S | 38.0 ± 2.1 |
| C[SiH2]OC1O/C1=N/S | 40.4 ± 2.1 |
| C[SiH2]O[C@@H]1O[C@@H]1N=S | 51.7 ± 2.1 |

| isomer | energy |
|---|---|
| C/C=C(\F)C(F)Br | 0.0 |
| CC(F)/C(F)=C/Br | 0.1 ± 0.5 |
| CC(Br)/C(F)=C\F | 2.8 ± 0.5 |
| CC/C(F)=C(/F)Br | 5.9 ± 0.5 |
| C[C@@H]1[C@H](F)[C@@]1(F)Br | 15.8 ± 0.5 |

| isomer | energy |
|---|---|
| CC(=O)OC1NBCO1 | 0.0 |
| C=C(O)OC1NBCO1 | 26.3 ± 0.6 |
| C=C(O)O/C=N\BCO | 46.2 ± 0.6 |

| isomer | energy |
|---|---|
| C[C@@H]1CCN[C@H]1C | 0.0 |
| C/C=N/CCCC | 9.0 ± 0.5 |
| C=NC(C)C(C)C | 11.3 ± 0.5 |
| C/C=N\CCCC | 12.6 ± 0.5 |
| C=CC(C)CCN | 13.5 ± 0.5 |
| C[C-]1CC[NH2+]C1C | 68.5 ± 0.5 |
| C[C@@H]1[CH-]C[NH2+][C@H]1C | 69.7 ± 0.5 |

| isomer | energy |
|---|---|
| CC1(C)CC(P)C=N1 | 0.0 |
| CC(C)=CC(P)C=N | 16.6 ± 0.6 |
| CC(C)[C@@H]1N=C[C@@H]1P | 26.7 ± 0.6 |

| isomer | energy |
|---|---|
| CCC(Br)(CO)C(=N)F | 0.0 |
| CC[C@@]1(Br)CO[C@@]1(N)F | 4.7 ± 0.6 |
| CCC(F)(CO)C(=N)Br | 5.4 ± 0.6 |

| isomer | energy |
|---|---|
| C1=NNCOC1 | 0.0 |
| COCC=[N+]=[N-] | 15.9 ± 0.4 |
| CO/C=C/N=N | 16.6 ± 0.4 |
| CO/C=C\N=N | 17.4 ± 0.4 |
| C=C/N=N\OC | 34.0 ± 0.4 |

| isomer | energy |
|---|---|
| O=C(S)/C=C\[SiH2]O | 0.0 |
| OC1CC(=S)O[SiH2]1 | 10.3 ± 0.5 |
| OC1C=C(S)O[SiH2]1 | 20.2 ± 0.5 |
| O[SiH2]C(O)C=C=S | 27.6 ± 0.5 |
| O=C(S)/C=C(/O)[SiH3] | 35.2 ± 0.5 |